Calculated reactions (electronic energies, gas phase; relative to separate molecules; ±4 kJ/mol)

C[Si:3]1(CO)O[NH:4]1.FC1O[CH2:2][O:1]1 → C[Si@@:3]1(CO)O[NH:4][CH2:2]O[C@H](F)[O:1]1 (two become one): broken O1–C2, Si3–N4; formed O1–Si3, C2–N4; Ea = 126 kJ/mol